Ring closure (ring of 3), calculated reaction energy and barrier (gas phase, no zero-point energy; from a machine-learned potential)

reaction energy, barrier in kJ/mol
CC(O)=[N+]=[N-]>>CC1(O)N=N1  -23 ± 2  159 ± 9
COC(C)=[N+]=[N-]>>COC1(C)N=N1  -18 ± 2  164 ± 9
CC(Cc1ccccc1)=[N+]=[N-]>>CC1(Cc2ccccc2)N=N1  18 ± 3  173 ± 9
[N-]=[N+]=CCCc1ccccc1>>c1ccc(CCC2N=N2)cc1  30 ± 3  182 ± 9
C[Si](C)(C)CC=[N+]=[N-]>>C[Si](C)(C)CC1N=N1  27 ± 2  191 ± 9
[N-]=[N+]=CCB(O)O>>OB(O)CC1N=N1  28 ± 2  199 ± 9